[1,3] hydrogen shift, calculated (gas phase, electronic energies; closed-shell steps only)

(barrier, reaction energy; kcal/mol)
CS(=O)C(C)(N)C(=O)Cl → [CH2-][S+](O)C(C)(N)C(=O)Cl: 51.7 ± 0.6, 28.4 ± 0.6
CC#CCCC(=N)N → CC#CCC=C(N)N: 66.6 ± 0.6, 10.1 ± 0.6
CC1(C#N)C(=S)CC=C1O → CC1(C#N)C(=O)CCC1=S: 66.9 ± 0.7, -8.7 ± 0.7
COC(N)C(=N)C(=N)N → CO/C(N)=C(\N)C(=N)N: 73.9 ± 0.6, 1.7 ± 0.6
CC1=C(N)CCCN1N → CC1=C([NH3+])[CH-]CCN1N: 78.1 ± 0.6, 69.4 ± 0.7
CC(C)N(S)C(N)=S → CC(C)[N+](=S)C(N)[S-]: 78.6 ± 2.1, 41.3 ± 2.1